Calculated reactions, lowest barriers found (gas phase, no zero-point energy; products apart)

Start: C=CC(C)C(O)=C=CCl
→ C#C/C(O)=C(/C)C=C.Cl: reaction energy 8.5 ± 0.6 kcal/mol, barrier 44.5 ± 0.6 kcal/mol  (loss of hydrogen chloride)
→ CC1CC/C(=C/Cl)C1=O: reaction energy -43.8 ± 0.6 kcal/mol, barrier 65.0 ± 2.1 kcal/mol